Lowest calculated barriers found (electronic energies, gas phase; relative to the pair in contact; products in contact; closed-shell steps only)

COc1ccc(-c2ccc[nH]2)cc1.[Br-]
* CBr.[O-]c1ccc(-c2ccc[nH]2)cc1, ΔE = 1.01 ± 0.04 eV, activation energy 1.39 ± 0.05 eV  (substitution at carbon)


[Br-].c1cc[nH]c1
* C1=CCN=C1.[Br-], ΔE = 1.02 ± 0.02 eV, activation energy 1.90 ± 0.02 eV  (hydrogen shift, carried by another molecule)
* C=C=CC=N.[Br-], ΔE = 2.50 ± 0.02 eV, activation energy 4.56 ± 0.02 eV


Brc1ccc[nH]1.[Br-]
* Br.Brc1ccc[n-]1, ΔE = 1.47 ± 0.02 eV, activation energy 1.50 ± 0.02 eV  (hydrogen transfer between molecules)
* N=C=C/C=C\Br.[Br-], ΔE = 1.87 ± 0.02 eV, activation energy 4.21 ± 0.02 eV


FC(F)(F)c1ccc[nH]1.[Br-]
* FC(F)(Br)c1ccc[nH]1.[F-], ΔE = 2.67 ± 0.03 eV, activation energy 3.10 ± 0.03 eV  (substitution at carbon)
* [NH-]/C(=C\C=C/Br)C(F)(F)F, ΔE = 2.64 ± 0.03 eV, activation energy 4.32 ± 0.03 eV
* [NH-]/C=C\C=C(/Br)C(F)(F)F, ΔE = 2.56 ± 0.03 eV, activation energy 4.45 ± 0.03 eV


CC(=O)Nc1ccc[nH]1.[Br-]
* C/C(O)=N/c1ccc[nH]1.[Br-], ΔE = 0.44 ± 0.03 eV, activation energy 1.80 ± 0.03 eV  (hydrogen shift, carried by another molecule)
* Br.C/C([O-])=N/c1ccc[nH]1, ΔE = 1.91 ± 0.03 eV, activation energy 2.01 ± 0.03 eV  (hydrogen transfer between molecules)
* Brc1ccc[nH]1.CC(=N)[O-], ΔE = 2.12 ± 0.04 eV, activation energy 3.86 ± 0.04 eV  (substitution at carbon)
* CC(=O)N/C(Br)=C\C=C/[NH-], ΔE = 2.89 ± 0.03 eV, activation energy 4.11 ± 0.03 eV


[Cl-].[SiH3]c1ccc[nH]1
* [NH-]/C([SiH3])=C\C=C/Cl, ΔE = 2.79 ± 0.02 eV, activation energy 4.40 ± 0.02 eV


COC(=O)c1ccc[nH]1.[Cl-]
* COC(=O)/C([NH-])=C/C=C\Cl, ΔE = 2.68 ± 0.03 eV, activation energy 4.20 ± 0.03 eV
* CO/C([O-])=C(Cl)/C=C\C=N, ΔE = 2.32 ± 0.03 eV, activation energy 4.49 ± 0.03 eV


O=Cc1ccc[nH]1.[Cl-]
* N=C/C=C\C(Cl)=C/[O-], ΔE = 2.03 ± 0.03 eV, activation energy 4.17 ± 0.03 eV